Isomers, calculated energies in eV (gas phase, electronic energies; best shapes found; machine-learned potential)

| isomer | energy |
|---|---|
| N#CCCC=O | 0.00 |
| N#CC/C=C/O | 0.39 ± 0.02 |
| OC1C=CC=N1 | 0.56 ± 0.02 |
| N=C1CC=C1O | 1.19 ± 0.02 |
| N=C1CC1C=O | 1.65 ± 0.02 |
| OC1=CC[C]N1 | 1.89 ± 0.02 |

| isomer | energy |
|---|---|
| CC1(C)CC(O)C(C)(C)S1 | 0.00 |
| CC(C)(C)SC(C)(C)C=O | 0.50 ± 0.03 |
| CC(C)SC(C)(C)CC=O | 0.59 ± 0.03 |
| C=C(C)C(O)CC(C)(C)S | 0.91 ± 0.03 |

| isomer | energy |
|---|---|
| CCOC(=C=NC)OC(C)=O | 0.00 |
| CCON(C)C#COC(C)=O | 2.24 ± 0.03 |
| C[C]OC(=C=O)N(C)OCC | 4.05 ± 0.04 |

| isomer | energy |
|---|---|
| NCCCCc1ccccc1 | 0.00 |
| NC[C@H]1CCC2=CCC=C[C@@H]21 | 0.82 ± 0.03 |
| NCCC1CC12C=CCC=C2 | 1.68 ± 0.03 |

| isomer | energy |
|---|---|
| CC#C/C=C\CCO | 0.00 |
| CC=C=C/C=C/CO | 0.09 ± 0.01 |
| CC=C=C/C=C\CO | 0.21 ± 0.01 |
| CC1=C=CCCCO1 | 0.23 ± 0.01 |
| CC#CCC1CCO1 | 0.49 ± 0.01 |
| C=C=C=CCCCO | 0.64 ± 0.01 |

| isomer | energy |
|---|---|
| C/C=C\c1ccncc1 | 0.00 |
| c1cc(C2CC2)ccn1 | 0.30 ± 0.03 |
| C=C/C=C1/C=CN=CC1 | 1.16 ± 0.03 |
| C=C[C@H]1[C@@H]2C=CN=C[C@H]12 | 1.64 ± 0.03 |